Computed activation energies (electronic energies, gas phase; relative to separate molecules)

From N#C[N-]C12N3N1[S+]32

| product | barrier (kJ/mol) |
|---|---|
| N#C[N-]C12N=S1#[N+]2 | 70 ± 9 |
| N#C/N=C1N=[N+]/1[S-] | 109 ± 9 |
| N#C/N=C1N=[N+]\1[S-] | 115 ± 9 |

* * *

From C/C(S)=C/P.CC1=C(Cl)NN1

| product | barrier (kJ/mol) |
|---|---|
| CC(=S)[C@@H](P)[C@@]1(Cl)NN[C@@H]1C | 92 ± 3 |
| CC(=S)[C@@H](P)[C@@]1(C)NN[C@@H]1Cl | 96 ± 3 |

* * *

From CC(=O)[C@@]1(S)C[C@H](S)O1

| product | barrier (kJ/mol) |
|---|---|
| CC(=O)C(=S)CC(O)S | 148 ± 3 |
| CC(=O)C(O)(S)CC=S | 163 ± 3 |
| CC(=O)C(C)(S)OC=S | 307 ± 3 |